Isomers, calculated energies in eV (gas phase, electronic energies; best shapes found; ±0.02 eV)

CC(=N)C(=O)C(=O)C=N  0.00
CC(=N)/C(O)=C1\C=NO1  2.13
CC(=N)C(=O)C1=CNO1  2.27

CC[C@]12S[C@H]1C(=O)[C@@]2(C)Cl  0.00
C/C=C(/[C@H](C)Cl)[C@H]1SC1=O  0.04
C/C=C(\C=S)C(C)(Cl)C=O  0.14
C/C=C1\[C@@H](S)C(=O)[C@@]1(C)Cl  0.19
C/C=C1\[C@H]2S[C@@]2(O)[C@@]1(C)Cl  0.65

CC(=O)C1(C)CN=N1  0.00
CO/C(C)=C1/CN=N1  0.93
C=NN=C=C(C)OC  1.34
COC(C)C1=CN=N1  2.15

CB1SCSC1=O  0.00
C[B-]1(C#[O+])SCS1  0.45
C=[S+][B-]1(C)OC1=S  2.23

NC1=CCBC1=O  0.00
N=C1CCBC1=O  0.33
C=C/C(N)=C1/BO1  0.64
NC1=CCC12BO2  0.65
NC12CCB1C2=O  1.55
NC1=CCB=C1O  1.98

C[C@@H]1CO[C@@H](ON)C1  0.00
CC(/C=C/ON)CO  0.69
C[C@@H]1CO[C@@H]1CON  1.24

COC1=CCCC=C1Cl  0.00
C=C/C(Cl)=C(/C=C)OC  0.82
C=C=C(OC)C(Cl)C=C  1.62
C=CC1(Cl)C(C)=C1OC  1.98
C#C[C@@]1(OC)[C@H](C)[C@H]1Cl  2.00

C#CC([SiH2]OC)C(C)C  0.00
COC1=C([SiH3])CCC1C  0.12
C#CC([SiH3])(OC)C(C)C  1.88

CC1(C)CCCC1F  0.00
C[C@@H]1C[C@@H](C)[C@@H](F)C1  0.04
C[C@@H]1C[C@H](C)[C@@H](F)C1  0.05
C=C(C)C(F)CCC  0.71

CC1CC(=O)CS1  0.00
C[C@@H]1C[C@@H](C=O)S1  0.83
CC1C=C(CO)S1  1.38
C[C@@H]1C[C@]2(CO2)S1  1.76
C=CCC1(S)CO1  1.94